Calculated reactions (electronic energies, gas phase; reactants and products apart; closed-shell steps only)

reactant: CC1N=C[S:1][CH2:2][NH:3]1
product: CC(/N=C\[SH:1])[N:3]=[CH2:2]
bonds: broken S1–C2, N3–H4; formed S1–H4
reaction energy: 19.6 ± 0.5 kcal/mol
barrier: 38.0 ± 0.5 kcal/mol

reactant: C[CH:1]1N=C[S:2][CH2:3][NH:4]1
product: C/[CH:1]=N/C=[S:2].[CH2:3]=[NH:4]
bonds: broken C1–N4, S2–C3
reaction energy: 39.8 ± 0.5 kcal/mol
barrier: 38.9 ± 0.5 kcal/mol

reactant: CC1[N:1]=C[S:2][CH2:3][NH:4]1
product: CC([NH:1]C=[S:2])[N:4]=[CH2:3]
bonds: broken S2–C3, N4–H5; formed N1–H5
reaction energy: 6.8 ± 0.5 kcal/mol
barrier: 52.9 ± 0.5 kcal/mol

reactant: CC1N=[CH:1][S:2]CN1
product: CC([N+]#[C-:1])NC[SH:2]
bonds: broken C1–S2, C1–H3; formed S2–H3
reaction energy: 21.6 ± 0.5 kcal/mol
barrier: 57.6 ± 0.5 kcal/mol

reactant: C1=N[CH:2]([CH3:1])[NH:3]CS1
product: C(=N/[CH:2]=[CH2:1])/SC[NH2:3]
bonds: broken C1–H4, C2–N3; formed N3–H4
reaction energy: 18.1 ± 0.5 kcal/mol
barrier: 82.5 ± 0.5 kcal/mol

reactant: C1=N[CH:2]([CH3:1])[NH:3]CS1
product: C1=N[CH:2]=[N:3]CS1.[CH4:1]
bonds: broken C1–C2, N3–H4; formed C1–H4
reaction energy: 15.3 ± 0.5 kcal/mol
barrier: 103.1 ± 0.5 kcal/mol

reactant: C[N:1]1[NH:2]CC(=C=O)C[O:3]1
product: C/[N:1]=[N:2]/CC(=C=O)C[OH:3]
bonds: broken N1–O3, N2–H4; formed O3–H4
reaction energy: -22.5 ± 0.6 kcal/mol
barrier: 35.0 ± 0.6 kcal/mol

reactant: C[N:1]1NCC(=C=O)C[O:2]1
product: C/[N:1]=[NH+]\CC(=C=O)C[O-:2]
bonds: broken N1–O2
reaction energy: 28.2 ± 0.7 kcal/mol
barrier: 42.3 ± 0.7 kcal/mol

reactant: C[N:1]1NCC(=[C:2]=O)C[O:3]1
product: C/[N:1]=[NH+]/CC1=[C:2]([O-])[O:3]C1
bonds: broken N1–O3; formed C2–O3
reaction energy: 8.8 ± 0.6 kcal/mol
barrier: 51.1 ± 0.6 kcal/mol

reactant: C[N:1]1[NH:2]CC(=[C:3]=O)[CH2:4][O:5]1
product: C[N:1]=[O:5].O=[C:3]1C(=[CH2:4])C[NH:2]1
bonds: broken N1–N2, C4–O5; formed N2–C3
reaction energy: 7.4 ± 0.6 kcal/mol
barrier: 64.3 ± 0.6 kcal/mol

reactant: O=C=C1C[NH:3][N:2]([CH3:1])[O:4]C1
product: O=C=C(C[NH:3][N:2]=[CH2:1])C[OH:4]
bonds: broken C1–H5, N2–O4, N3–H6; formed N3–H5, O4–H6
reaction energy: -21.1 ± 0.6 kcal/mol
barrier: 75.5 ± 0.6 kcal/mol

reactant: C[C:2](C)(C#[CH:1])[CH:3](C)[OH:4]
product: C[C:2](C)=C=[CH2:1].C[CH:3]=[O:4]
bonds: broken C2–C3, O4–H5; formed C1–H5
reaction energy: 13.2 ± 0.3 kcal/mol
barrier: 46.2 ± 0.3 kcal/mol

reactant: C[C:2](C)(C#[CH:1])[CH:3](O)[CH3:4]
product: C[C:2](C)=C=[CH2:1].O[CH:3]=[CH2:4]
bonds: broken C2–C3, C4–H5; formed C1–H5
reaction energy: 22.4 ± 0.3 kcal/mol
barrier: 61.3 ± 0.3 kcal/mol

reactant: C#CC(C)(C)[CH:1]([CH3:2])[OH:3]
product: C#CC(C)(C)[CH:1]=[CH2:2].[OH2:3]
bonds: broken C1–O3, C2–H4; formed O3–H4
reaction energy: 16.5 ± 0.3 kcal/mol
barrier: 71.3 ± 0.3 kcal/mol

reactant: CC(C(C)(C)[C:2]#[CH:1])[OH:3]
product: CC1C(C)(C)[C:2](=[CH2:1])[O:3]1
bonds: broken O3–H4; formed C1–H4, C2–O3
reaction energy: -10.1 ± 0.3 kcal/mol
barrier: 76.8 ± 0.4 kcal/mol

reactant: C#CC(C)(C)[CH:1]([CH3:2])[OH:3]
product: C#CC(C)(C)[CH:1]=[O:3].[CH4:2]
bonds: broken C1–C2, O3–H4; formed C2–H4
reaction energy: 13.2 ± 0.3 kcal/mol
barrier: 89.3 ± 0.3 kcal/mol

reactant: C#C[C:1](C)(C)[CH:2](C)[OH:3]
product: C#C[CH:1](C)C.C[CH:2]=[O:3]
bonds: broken C1–C2, O3–H4; formed C1–H4
reaction energy: 15.5 ± 0.3 kcal/mol
barrier: 90.0 ± 0.3 kcal/mol

reactant: CP[CH:1]1[O:2][C:3]2=[C:4]1B2
product: CP[CH:1]=[C:4]=[BH-][C:3]#[O+:2]
bonds: broken C1–O2, C3–C4
reaction energy: -58.5 ± 0.5 kcal/mol
barrier: 10.1 ± 0.5 kcal/mol

reactant: CCC(CBr)[NH2:1].CNO[CH:2]=[O:3]
product: CC[C@@H](CBr)[NH:1][C@@H:2](ONC)[OH:3]
bonds: broken N1–H4; formed N1–C2, H4–O3
reaction energy: -3.2 ± 0.8 kcal/mol
barrier: 40.3 ± 0.8 kcal/mol

reactant: CN[O:2][CH:3]=O.C[CH2:1]C(N)CBr
product: CN[OH:2].C[C@@H:1]([C@H](N)CBr)[CH:3]=O
bonds: broken C1–H4, O2–C3; formed C1–C3, H4–O2
reaction energy: 11.2 ± 0.8 kcal/mol
barrier: 83.3 ± 0.8 kcal/mol

reactant: CNOC(C)[SH:1].N/[CH:3]=C(/F)N=[CH2:2]
product: CNOC(C)[S:1][CH2:2]/N=C(\F)[CH2:3]N
bonds: broken S1–H4; formed S1–C2, H4–C3
reaction energy: -24.1 ± 0.8 kcal/mol
barrier: 38.3 ± 0.8 kcal/mol

reactant: CC(S)O[NH:1]C.N/[CH:3]=C(/F)N=[CH2:2]
product: CC(S)O[N:1](C)[CH2:2]/N=C(\F)[CH2:3]N
bonds: broken N1–H4; formed N1–C2, H4–C3
reaction energy: -24.1 ± 0.8 kcal/mol
barrier: 45.1 ± 0.9 kcal/mol

reactant: CC[C@H:1]1[C:2](=O)[C:3](=N)[C@@H:4]1C
product: CC/[CH:1]=[CH:4]/C.N=[C:3]=[C:2]=O
bonds: broken C1–C2, C3–C4
reaction energy: 54.3 ± 0.7 kcal/mol
barrier: 60.2 ± 0.6 kcal/mol

reactant: C[C@H]1C(=N)[C:3](=O)[C@@H:2]1[CH2:1]C
product: CC(C(=N)[CH:3]=O)/[CH:2]=[CH:1]/C
bonds: broken C1–H4, C2–C3; formed C3–H4
reaction energy: 2.1 ± 0.6 kcal/mol
barrier: 65.6 ± 0.6 kcal/mol

reactant: CC[C@H]1C(=O)[C:1](=N)[C@@H:2]1[CH3:3]
product: CCC(C(=O)[CH:1]=N)[CH:2]=[CH2:3]
bonds: broken C1–C2, C3–H4; formed C1–H4
reaction energy: 3.3 ± 0.6 kcal/mol
barrier: 72.5 ± 2.1 kcal/mol

reactant: CC[C@@H]1[C@@H](C)[C:2](=[NH:3])[C:1]1=O
product: CC[C@H]([C@@H](C)[C:2]#[N:3])[CH:1]=O
bonds: broken C1–C2, N3–H4; formed C1–H4
reaction energy: -15.6 ± 0.6 kcal/mol
barrier: 78.6 ± 0.8 kcal/mol

reactant: CC[C@H]1C(=O)C(=[NH:1])[C@@H:2]1C
product: CCC1C(=O)C([NH2:1])=[C:2]1C
bonds: broken C2–H3; formed N1–H3
reaction energy: -4.4 ± 0.6 kcal/mol
barrier: 84.6 ± 0.6 kcal/mol

reactant: C[P:1]1C(F)=C[S:2]1
product: C/[P:1]=C(\F)C=[S:2]
bonds: broken P1–S2
reaction energy: 12.7 ± 0.4 kcal/mol
barrier: 27.7 ± 0.4 kcal/mol

reactant: C[P:1]1C(F)=C[S:2]1
product: C/[P:1]=C(/F)C=[S:2]
bonds: broken P1–S2
reaction energy: 15.9 ± 0.4 kcal/mol
barrier: 36.1 ± 2.0 kcal/mol

reactant: FC1=C[S:3][P:2]1[CH3:1]
product: F/C(=C/[SH:3])[P:2]=[CH2:1]
bonds: broken C1–H4, P2–S3; formed S3–H4
reaction energy: 19.2 ± 0.4 kcal/mol
barrier: 59.6 ± 0.4 kcal/mol

reactant: C[P:1]1[S:2]C=[C:3]1[F:4]
product: C[P:1]([C:3]1=C[S:2]1)[F:4]
bonds: broken P1–S2, C3–F4; formed P1–F4, S2–C3
reaction energy: 16.0 ± 0.4 kcal/mol
barrier: 69.1 ± 0.4 kcal/mol

reactant: CP1[S:1][CH:2]=[C:3]1[F:4]
product: CP1[S:1]/[C:3]1=[CH:2]/[F:4]
bonds: broken S1–C2, C3–F4; formed S1–C3, C2–F4
reaction energy: 3.6 ± 0.4 kcal/mol
barrier: 88.8 ± 0.4 kcal/mol